Substituent effects on [R]C=CN(C)C with methoxide (hydrogen transfer between molecules), computed (gas phase, electronic energies; relative to the pair in contact; lowest routes found; ±0.03 eV)

R = 4-pyridyl: CN(C)/C=C/c1ccncc1.C[O-] → CN(C)/[C-]=C/c1ccncc1.CO

barrier, eV
CN(C)/C=C/c1ccncc1.C[O-] → CN(C)/[C-]=C/c1ccncc1.CO: 0.32
CN(C)/C=C/C(F)F.C[O-] → CN(C)/[C-]=C/C(F)F.CO: 0.33
CN(C)/C=C/c1ccc(F)cc1.C[O-] → CN(C)/[C-]=C/c1ccc(F)cc1.CO: 0.42
CN(C)/C=C/[SiH3].C[O-] → CN(C)/[C-]=C/[SiH3].CO: 0.29
CN(C)/C=C/CC#N.C[O-] → CN(C)/[C-]=C/CC#N.CO: 0.37
C#C/C=C/N(C)C.C[O-] → C#C/C=[C-]/N(C)C.CO: 0.32